Calculated relative energies of isomers, kcal/mol (electronic energies, gas phase; best shapes found; from a machine-learned potential, ±0.6 kcal/mol)

isomer,energy
O=C1CN[C@@](O)(F)[C@]1(O)CBr,0.0
NCC(=O)C(O)(CBr)C(=O)F,1.1
N/C=C(/O)C(O)(CBr)C(=O)F,10.5
N/C=C1\O[C@@](O)(F)[C@]1(O)CBr,24.5

---

isomer,energy
C[Si@@]1(O)C[C@@H](O)CO1,0.0
C[C@H]1O[Si@@H](O)C[C@H]1O,7.4
C[Si@@H]1C[C@@H](O)[C@@H](O)O1,36.5
C[Si@@H](O)C[C@@H](O)C=O,36.6
C[Si@@H]1C[C@@H](O)[C@H](O)O1,37.6
C[SiH](O)C/C(O)=C\O,45.6